Loss of ethane, calculated barrier and reaction energy (gas phase, no zero-point energy; products apart; closed-shell steps only)

(barrier, reaction energy; kcal/mol)
CCC(C)(CF)CCF → C=C(CF)CCF.CC: 113.8 ± 0.6, +22.8 ± 0.6
CCC(C)C(O)=C(C)C → C=CC(O)=C(C)C.CC: 82.1 ± 2.0, +21.2 ± 0.4
CCO[C@@H](F)[C@H](O)CC → CC.CCOC(F)C=O: 95.0 ± 0.6, +20.5 ± 0.6
CC/C(F)=N\C(C)CC → C/C=C(F)/N=C/C.CC: 79.4 ± 0.6, +24.1 ± 0.6
C=C/C=C/[C@@H](C)[C@H](N)CC → C=C/C=C/C(C)=C/N.CC: 105.2 ± 0.8, +12.2 ± 0.7
CC[C@@]1(C)C[C@@H](C)CN1 → CC.CC1=NCC(C)C1: 98.3 ± 0.6, +9.9 ± 0.6
CC[C@@H](C)O[C@@H](N)CC → CC.CCC(C)OC=N: 103.4 ± 0.6, +10.2 ± 0.6
CC[C@@H]1SCSN[C@@]1(C)CC → CC.CCC1SCSN=C1C: 99.9 ± 0.8, +15.8 ± 0.8
C#CC(S)(CC)CN → C#CC(=S)CN.CC: 78.7 ± 0.6, +19.4 ± 0.6
CCC(=N)C(C)=O → CC.CC(=O)C#N: 100.9 ± 0.5, +14.2 ± 0.5